Calculated start, saddle point and product (electronic energies, gas phase; machine-learned potential, ±0.03 eV)

C=C1NCOC1=O → C=NC(=C)C(=O)O

12
reactant, positions in Å
C -1.71 -0.87 -0.62
C -0.62 -0.20 -0.24
N -0.19 0.20 1.02
C 1.20 0.60 0.92
O 1.43 0.82 -0.46
C 0.40 0.32 -1.20
O 0.39 0.32 -2.39
H -1.86 -1.04 -1.67
H -2.43 -1.24 0.09
H -0.43 -0.40 1.79
H 1.89 -0.18 1.27
H 1.39 1.53 1.45

12
transition state, 1.83 eV above the reactant
C -1.66 -0.21 -0.59
C -0.35 -0.27 -0.41
N 0.20 -0.33 0.93
C 0.57 0.70 1.58
O 1.92 -0.16 -0.97
C 0.79 -0.23 -1.49
O 0.36 -0.27 -2.64
H -2.00 -0.16 -1.61
H -2.37 -0.22 0.22
H 0.53 -1.24 1.24
H 1.13 0.57 2.50
H 0.32 1.67 1.19

12
product, 0.28 eV relative to the reactant
C -1.50 0.08 -0.56
C -0.22 -0.17 -0.30
N 0.37 -0.15 0.99
C 0.08 0.81 1.77
O 1.86 -1.15 -0.93
C 0.70 -0.65 -1.38
O 0.43 -0.60 -2.55
H -1.86 -0.02 -1.58
H -2.20 0.35 0.22
H 1.84 -1.10 0.04
H 0.51 0.81 2.77
H -0.57 1.63 1.48

Bond lengths, start to saddle to product (Å; atoms in order): N3–H10 1.01, 1.01, 1.99; C4–O5 1.42, 3.02, 3.78; O5–H10 3.17, 2.83, 0.97


C=C1COC(C)([SiH2]CC)C1 → C=C1CO[Si@@H](CC)[C@@H](C)C1

26
reactant, positions in Å
C 2.58 0.08 -3.03
C 1.84 0.24 -1.94
C 1.32 1.55 -1.40
O 0.50 1.22 -0.28
C 0.06 -0.15 -0.43
C -1.14 -0.21 -1.37
Si -0.33 -0.74 1.32
C -1.73 0.22 2.10
C -1.95 -0.12 3.57
C 1.29 -0.84 -1.04
H 2.91 0.92 -3.61
H 2.88 -0.91 -3.36
H 0.75 2.09 -2.15
H 2.12 2.20 -1.04
H -1.94 0.42 -1.00
H -0.86 0.12 -2.37
H -1.51 -1.24 -1.44
H -0.70 -2.18 1.24
H 0.90 -0.62 2.14
H -2.64 0.04 1.53
H -1.50 1.29 1.98
H -1.05 0.09 4.16
H -2.77 0.46 4.00
H -2.18 -1.18 3.71
H 2.01 -1.08 -0.26
H 1.04 -1.75 -1.58

26
transition state, 2.16 eV above the reactant
C 2.02 0.35 -2.98
C 1.69 0.18 -1.70
C 1.67 1.27 -0.66
O 0.40 1.34 -0.06
C -0.10 -0.87 -0.54
C -1.31 -1.20 -1.33
Si -0.05 0.02 1.08
C -1.57 0.85 1.79
C -1.95 0.37 3.19
C 1.21 -1.17 -1.17
H 2.35 1.32 -3.33
H 1.99 -0.46 -3.69
H 1.90 2.23 -1.13
H 2.44 1.07 0.10
H -2.22 -0.82 -0.89
H -1.19 -0.83 -2.35
H -1.37 -2.29 -1.39
H -0.38 -1.47 1.60
H 1.25 0.07 1.82
H -2.40 0.68 1.09
H -1.39 1.93 1.78
H -1.14 0.54 3.90
H -2.83 0.90 3.56
H -2.17 -0.69 3.19
H 1.92 -1.51 -0.41
H 1.15 -1.90 -1.98

26
product, -1.84 eV relative to the reactant
C 1.67 0.03 -2.93
C 1.61 0.05 -1.59
C 1.83 1.33 -0.83
O 0.72 1.66 -0.00
C 0.02 -1.06 0.05
C -1.20 -1.09 -0.87
Si 0.12 0.53 1.04
C -1.51 1.14 1.67
C -2.17 0.17 2.65
C 1.33 -1.18 -0.77
H 1.85 0.93 -3.50
H 1.53 -0.90 -3.48
H 1.99 2.16 -1.52
H 2.73 1.23 -0.21
H -2.13 -1.10 -0.29
H -1.23 -0.22 -1.53
H -1.19 -1.98 -1.50
H -0.02 -1.91 0.73
H 1.07 0.33 2.16
H -2.16 1.32 0.81
H -1.36 2.12 2.14
H -1.55 0.01 3.53
H -3.14 0.54 2.99
H -2.34 -0.81 2.19
H 2.17 -1.33 -0.08
H 1.28 -2.05 -1.42

Changing bonds at start, saddle and product (Å; atoms numbered as listed): O4–C5 1.45, 2.31, 2.81; Si7–H18 1.48, 1.61, 2.47; O4–Si7 2.67, 1.80, 1.65; C5–H18 2.74, 2.24, 1.09


CCC(C)(C)SOCN → CC=C(C)C.NCOS

24
reactant, positions in Å
C -0.53 0.30 2.74
C -0.65 -0.51 1.45
C -0.68 0.32 0.16
C 0.56 1.19 0.02
C -1.94 1.17 0.07
S -0.86 -0.82 -1.24
O 0.46 -1.82 -1.07
C 1.34 -1.83 -2.22
N 2.08 -0.64 -2.47
H 0.41 0.85 2.78
H -1.34 1.02 2.85
H -0.55 -0.36 3.60
H 0.18 -1.21 1.39
H -1.57 -1.11 1.48
H 0.60 1.93 0.82
H 1.47 0.58 0.09
H 0.56 1.71 -0.93
H -2.84 0.57 0.21
H -1.92 1.95 0.83
H -2.00 1.67 -0.91
H 0.74 -2.06 -3.10
H 2.01 -2.65 -2.01
H 1.46 0.14 -2.68
H 2.66 -0.39 -1.69

24
transition state, 2.86 eV above the reactant
C -1.46 0.13 2.69
C -0.39 -0.01 1.62
C -0.09 1.08 0.76
C 1.24 1.17 0.12
C -1.11 2.14 0.51
S -1.01 -1.02 -1.15
O 0.56 -1.62 -0.98
C 1.00 -2.36 -2.13
N 1.28 -1.57 -3.28
H -1.16 0.84 3.46
H -2.41 0.47 2.27
H -1.63 -0.83 3.16
H 0.50 -0.55 1.94
H -0.85 -0.69 0.74
H 1.98 1.48 0.86
H 1.54 0.18 -0.24
H 1.25 1.87 -0.71
H -2.11 1.70 0.42
H -1.14 2.82 1.36
H -0.89 2.71 -0.39
H 0.24 -3.10 -2.38
H 1.91 -2.85 -1.79
H 0.44 -1.11 -3.60
H 1.96 -0.86 -3.07

24
product, 0.88 eV relative to the reactant
C -1.38 0.22 2.18
C -0.12 0.37 1.39
C 0.24 1.38 0.60
C 1.58 1.39 -0.08
C -0.59 2.60 0.33
S -1.77 -2.27 -0.71
O -0.23 -2.76 -0.38
C 0.63 -2.80 -1.55
N 0.91 -1.54 -2.15
H -1.17 0.23 3.25
H -2.10 1.01 1.97
H -1.86 -0.74 1.96
H 0.59 -0.45 1.50
H -1.60 -0.94 -0.60
H 2.16 2.26 0.23
H 2.16 0.50 0.16
H 1.47 1.46 -1.17
H -1.56 2.58 0.83
H -0.06 3.50 0.65
H -0.77 2.71 -0.74
H 0.18 -3.45 -2.29
H 1.55 -3.24 -1.16
H 0.09 -1.14 -2.58
H 1.29 -0.88 -1.48

Changing bonds at start, saddle and product (Å; atoms numbered as listed): C2–H14 1.09, 1.21, 2.80; C3–S6 1.82, 2.99, 4.37; S6–H14 2.83, 1.93, 1.35